Loss of hydrogen sulfide, calculated (electronic energies, gas phase; closed-shell steps only)

barrier in kJ/mol
C=C=C1N(CO)NC1(N)S → C=C=C1C(N)=NN1CO.S: 159 ± 3
CCN(C)/C(C)=C/CS → C=CC(=C)N(C)CC.S: 162 ± 3
CCCNC(O)(S)C=O → CCC/N=C(/O)C=O.S: 165 ± 3
C/C(=N\CS)C(C)(O)F → C=NC(=C)C(C)(O)F.S: 212 ± 3
C=C(C)/C(C)=C/C(C)S → C=C(C)C(=C)/C=C\C.S: 244 ± 3
CCC1(S)COC=N1 → C/C=C1/COC=N1.S: 246 ± 9
C/C=C(\CC)CSS → C/C=C(/C=S)CC.S: 290 ± 9
C/N=C(/OC)C(C)CS → C=C(C)/C(=N\C)OC.S: 315 ± 3
C=NC(O)(F)CCS → C=CC(O)(F)N=C.S: 317 ± 2
C[C@H](S)CO[C@@](C)(O)N=O → C=CCOC(C)(O)N=O.S: 318 ± 3
CC1(C)C[C@](S)(CO)[C@H]1Cl → CC1(C)C=C(CO)C1Cl.S: 327 ± 3
C=C(S)C(=O)OC → C#CC(=O)OC.S: 402 ± 2